Calculated barriers (gas phase, electronic energies; closed-shell steps only; from a machine-learned potential, ±0.6 kcal/mol)

reaction, barrier (kcal/mol)
NOC1(S)O[SiH2]1 >> N[SiH2]OC(=O)S  22
NOC1(S)O[SiH2]1 >> NOC(=[SH+])O[SiH2-]  30
C=C(O[SiH3])N(C)OC >> C/N=C(\C)O[SiH3].C=O  29
C/C=C1/C[C@@H](O)C[C@H]1F >> C=C(CC)C(F)CC=O  56
C/C=C1/C[C@@H](O)C[C@H]1F >> C/C=C1\C=CC(O)C1.F  57
C/C=C1/C[C@@H](O)C[C@H]1F >> C=CC1=CCC(O)C1.F  60
C/C=C1/C[C@@H](O)C[C@H]1F >> C/C=C1/C=CCC1F.O  68
C/C=C1/C[C@@H](O)C[C@H]1F >> C/C=C1/CC=CC1F.O  70
C/C=C1/C[C@@H](O)C[C@H]1F >> C/C=C(/C)C(F)CC=O  89